Lowest calculated barriers found (gas phase, electronic energies; products apart; machine-learned potential, ±0.6 kcal/mol)

From C/C=C/C(C)(O)NCC

| product | barrier (kcal/mol) | reaction energy (kcal/mol) | kind |
|---|---|---|---|
| C/C=C/C(C)=N/CC.O | 47.2 | 7.2 | loss of water |
| C/C=C/C(C)=N\CC.O | 50.4 | 7.3 | loss of water |
| C=CC.CCNC(C)=O | 70.7 | -4.5 | loss of propene |
| C=CC.CC/N=C(\C)O | 91.6 | 8.8 | loss of propene |
| C[C@@H]1CCN[C@](C)(O)C1 | 101.0 | -22.4 |  |


From CN1C[C@@H]2N=C2[C@@]1(N)F

| product | barrier (kcal/mol) | reaction energy (kcal/mol) | kind |
|---|---|---|---|
| CN1CC2N=C2C1=N.F | 29.8 | 6.9 | loss of hydrogen fluoride |
| CNCC1N=C1C(=N)F | 49.2 | -9.3 |  |
| C=NC.N/C(F)=C1C=N/1 | 55.9 | 34.4 | retro-[4+2] cycloaddition |